Hydrogen shift, calculated barrier and reaction energy (gas phase, electronic energies; closed-shell steps only; ±0.6 kcal/mol)

barrier, reaction energy in kcal/mol
- O=C(C[O-])Cc1cccs1 → O=C(CO)Cc1[c-]ccs1: 9.8, +8.5
- CC(=S)[C@@H]1CN[C@H](C)C1 → C/C([S-])=C1/C[NH2+]C(C)C1: 57.6, +29.8
- NC=C1NC=CN1 → N/C=C1\[N-]C=C[NH2+]1: 74.1, +35.3
- CCN1CCOC1(C)Cl → CC[NH+]1C[CH-]OC1(C)Cl: 85.6, +77.4
- CC1=CCC=C(F)N1C → CC1=C[CH-]C=C(F)[NH+]1C: 61.9, +47.9
- CSC1NC(C)=CC1=O → CSC1=C([O-])CC(C)=[NH+]1: 60.4, +22.8